Isomers by computed energy, kcal/mol (electronic energies, gas phase; best shapes found; ±0.3 kcal/mol)

| isomer | energy |
|---|---|
| C=CO[SiH2]N | 0.0 |
| N[SiH2]CC=O | 14.2 |
| N[SiH2]/C=C\O | 21.6 |
| OC1C[SiH2]N1 | 28.5 |